Addition, calculated barrier (electronic energies, gas phase; relative to the pair in contact; machine-learned potential, ±0.6 kcal/mol)

barrier in kcal/mol
C=CC/C=C\CCl.[OH-]>>OC[CH-]C/C=C\CCl  10.7
C=[NH2+].CC(C)/C=C\CCl>>C=[NH+]C(CCCl)C(C)C  34.5
C=CCCl.C[C+](C)C>>CC(C)(C)C[CH+]CCl  0.9
F/C=C\CCl.[CH2-]C#N>>C#C[N-]C(CF)CCl  48.3
C#CC/C=C/CCl.[OH3+]>>[OH2+]/C=C/C/C=C/CCl  20.6
C=[O+]C.C[Si](C)(C)/C=C/CCl>>C=[O+]CC(CCl)C[Si](C)(C)C  5.4